Calculated reactions, lowest barriers found (gas phase, no zero-point energy; reactants and products apart; closed-shell steps only)

From C=N[C@@](C)(N)[C@](C)(N)CNN

| product | barrier (kcal/mol) | reaction energy (kcal/mol) | kind |
|---|---|---|---|
| C/N=C(\C)N.CC(=N)CNN | 45.9 ± 0.8 | 4.9 ± 0.8 |  |
| C=NC(C)=N.CC(N)CNN | 97.1 ± 0.8 | 17.3 ± 0.8 |  |
| C.C=NC(=N)C(C)(N)CNN | 103.1 ± 0.8 | 12.7 ± 0.8 | loss of methane |

---

From N#CC(=O)SC1CO1

| product | barrier (kcal/mol) | reaction energy (kcal/mol) | kind |
|---|---|---|---|
| N#CC(=O)OCC=S | 40.0 ± 0.6 | -17.9 ± 0.6 |  |
| N#CC(=O)SCC=O | 55.2 ± 2.1 | -23.9 ± 0.6 |  |
| N#CC(=S)OCC=O | 58.6 ± 0.6 | -11.6 ± 0.6 |  |
| C#N.S=C1CO1.[C-]#[O+] | 65.4 ± 0.7 | 20.8 ± 0.6 |  |
| O=C=C=NOCC=S | 87.8 ± 0.6 | 60.9 ± 0.6 |  |

---

From CC[SiH](C)C(C)(C)CC

| product | barrier (kcal/mol) | reaction energy (kcal/mol) | kind |
|---|---|---|---|
| C.C=C(CC)[SiH](C)CC | 87.9 ± 2.1 | 17.9 ± 0.6 | loss of methane |

---

From BrC/C=C/CBr.C[SiH2]C(O)S

| product | barrier (kcal/mol) | reaction energy (kcal/mol) | kind |
|---|---|---|---|
| C[SiH2][C@@H](S)O[C@@H](CBr)CCBr | 53.8 ± 0.8 | -16.5 ± 0.8 | addition |
| C[SiH2][C@@H](S)O[C@H](CBr)CCBr | 53.8 ± 0.8 | -17.5 ± 0.8 | addition |
| C/C=C/CBr.C[Si@@H](Br)[C@@H](O)S | 58.9 ± 2.2 | -38.0 ± 0.8 |  |